Calculated reactions (gas phase, no zero-point energy; closed-shell steps only)

CCC[CH:1](CC#N)N=[O:2]>>CCC/[C:1](CC#N)=N\[OH:2]
broken C1–H3; formed O2–H3
barrier 278 ± 3 kJ/mol

CCC[CH:1](CC#[N:2])N=O>>CCC/[C:1](CC#[NH+:2])=N/[O-]
broken C1–H3; formed N2–H3
barrier 343 ± 9 kJ/mol

CCCC(N=O)[CH2:1]C#[N:2]>>CCCC(N=O)[CH:1]=C=[NH:2]
broken C1–H3; formed N2–H3
barrier 387 ± 3 kJ/mol

C[CH2:1]CC(C[C:2]#[N:3])N=O>>C[C@H:1]1C[C@@H](N=O)C[C:2]1=[NH:3]
broken C1–H4; formed C1–C2, N3–H4
barrier 399 ± 3 kJ/mol

Cc1c[cH:3]c(CC[N:1]=[O:2])c[cH:4]1>>CC1=C[C@@H:3]2C3=C[C@H:4]1[O:2][N:1]2CC3
formed N1–C3, O2–C4
barrier 200 ± 3 kJ/mol

Cc1ccc(C[CH2:1]N=[O:2])cc1>>Cc1ccc(C/[CH:1]=N/[OH:2])cc1
broken C1–H3; formed O2–H3
barrier 256 ± 3 kJ/mol

Cc1cc[c:3](C[CH2:1]N=[O:2])[cH:4]c1>>CC1=C[C@@H:4]2[O:2]N=[CH:1]C[C@H:3]2C=C1
broken C1–H5; formed O2–C4, C3–H5
barrier 295 ± 3 kJ/mol

O=NCC[c:1]1ccc([CH3:2])cc1>>O=NCC[CH:1]1C=CC(=[CH2:2])C=C1
broken C2–H3; formed C1–H3
barrier 420 ± 3 kJ/mol

COc1ccc([CH2:1][CH:2](CCl)N=[O:3])[cH:4]c1>>COC1=C[CH:4]([O:3]/N=[CH:2]\CCl)C(=[CH2:1])C=C1
broken C1–C2; formed O3–C4
barrier 185 ± 4 kJ/mol

C[CH:1](N=[O:2])[CH2:3]C=[CH2:4]>>C/[CH:1]=N/[O:2][CH2:4]C=[CH2:3]
broken C1–C3; formed O2–C4
barrier 137 ± 2 kJ/mol

C[CH:1](N=[O:2])[CH2:3]C=[CH2:4]>>C/[CH:1]=N\[O:2][CH2:4]C=[CH2:3]
broken C1–C3; formed O2–C4
barrier 177 ± 2 kJ/mol

C[CH:1](C[CH:3]=[CH2:4])N=[O:2]>>C[C:1]1=N[O:2][CH:3]([CH3:4])C1
broken C1–H5; formed O2–C3, C4–H5
barrier 212 ± 2 kJ/mol

O=N[CH:2]([CH3:1])[CH2:3]C=[CH2:4]>>C(=[CH2:3])[CH3:4].O=N[CH:2]=[CH2:1]
broken C1–H5, C2–C3; formed C4–H5
barrier 231 ± 2 kJ/mol

C[CH:1](C[CH:3]=[CH2:4])N=[O:2]>>C[C:1]1=N[O:2][CH2:4][CH2:3]C1
broken C1–H5; formed O2–C4, C3–H5
barrier 237 ± 2 kJ/mol